Isomers, calculated energies in kcal/mol (gas phase, electronic energies; best shapes found; machine-learned potential)

| isomer | energy |
|---|---|
| C=CCC(=O)c1ccco1 | 0.0 |
| C#CCC1(O)CC=CC1=O | 19.3 ± 0.4 |
| C#C/C=C1\OC(C)CC1=O | 23.6 ± 0.4 |
| CC1C=C=CC(=O)C(=O)C1 | 26.0 ± 0.4 |
| C#CCC1OCC=CC1=O | 31.4 ± 0.4 |
| C#CCC(=O)C(=O)CC=C | 35.9 ± 0.4 |
| C#CCC(=O)/C(O)=C\C=C | 37.2 ± 0.4 |
| C=CCC(=O)C1C=C=CO1 | 74.9 ± 0.4 |

| isomer | energy |
|---|---|
| CC1CPC(=N)C1 | 0.0 |
| C=C1NC(C)CP1 | 6.0 ± 0.5 |
| C=C(N)P1CC1C | 18.3 ± 0.5 |
| C=C(N)P/C=C/C | 21.1 ± 0.5 |
| C/C=C/P1CC1N | 22.4 ± 0.5 |
| C=C[C@H]1P[C@]1(C)N | 25.1 ± 0.5 |
| C[C@H]1C[C@]2(N)P[C@H]12 | 29.3 ± 0.5 |
| C=C([NH-])/[PH+]=C\CC | 75.0 ± 2.1 |